Addition, calculated reaction energy and barrier (gas phase, electronic energies; relative to separate molecules; closed-shell steps only)

(reaction energy, barrier; kcal/mol)
C=P.CC(=O)N/C=C/C=O>>C=C(N/C=C/C=O)OPC  -10.9 ± 0.7  27.0 ± 0.8
F.O=C/C=C/O>>O=CC(F)CO  -2.4 ± 0.4  64.2 ± 0.4
C=CN(C)C.O=C/C=C\O>>C[C@H]([C@@H](O)C=C=O)N(C)C  -16.7 ± 0.7  45.5 ± 0.8
CCO.O=C/C=C/Cl>>CCOC(Cl)CC=O  -20.2 ± 0.6  44.0 ± 0.6
C=CC=C.CN(C)CN>>C=CC(C)NCN(C)C  -15.7 ± 0.6  58.1 ± 0.6
C1=CCC=C1.O=C/C=C/CC(=O)O>>O=C(O)C/C=C/COC1C=CC=C1  3.6 ± 0.5  50.2 ± 0.6
C=C=C=C(N)N.C=CC(Br)C#N>>C=C=C=C(N)N[C@H](C)[C@@H](Br)C#N  -23.5 ± 0.8  59.1 ± 0.8
CC(=O)CN.CO>>COC(C)(O)CN  -14.5 ± 0.5  32.4 ± 0.5
C=CCN.CBC>>CB(C)C(C)CN  -33.5 ± 0.5  2.7 ± 0.5
C=CCCN.Nc1ccccc1>>C=CCC(N)C1(N)C=CCC=C1  13.0 ± 0.8  68.7 ± 1.0